Computed reactions, easiest found (electronic energies, gas phase; reactants and products apart; closed-shell steps only; from a machine-learned potential)

Start: C1=NPCCC1.CP(C)#CC=O

| product | barrier (kcal/mol) | reaction energy (kcal/mol) |
|---|---|---|
| CP(C)[C@H](C=O)[C@H]1C=NPCC1 | 15 ± 1 | -63 ± 1 |

Start: C[C@H]1S[C@H]1[C@H](C)F

| product | barrier (kcal/mol) | reaction energy (kcal/mol) |
|---|---|---|
| C/C(S)=C\C(C)F | 61 ± 2 | 4 ± 1 |
| C/C=C(/S)C(C)F | 61 ± 2 | 4 ± 1 |
| C=C[C@@H](S)[C@H](C)F | 62 ± 1 | 7 ± 1 |
| C=C[C@@H]1S[C@@H]1C.F | 67 ± 1 | 16 ± 1 |
| C/C(F)=C/C(C)S | 68 ± 1 | 4 ± 1 |
| C/C=C1\SC1C.F | 70 ± 1 | 21 ± 1 |

Start: O[C@H]1C[C@@H]1O.S=C1CCNS1

| product | barrier (kcal/mol) | reaction energy (kcal/mol) |
|---|---|---|
| O[C@H]1C[C@@H]1OC(=S)CCNS | 50 ± 1 | -3 ± 1 |
| O[C@H]1C(C(=S)CCNS)[C@@H]1O | 76 ± 1 | -6 ± 1 |